Easiest calculated reactions found for CCC(=O)F, by partner (electronic energies, gas phase; reactants and products apart; machine-learned potential, ±0.5 kcal/mol)

- aniline → CCC(O)(F)Nc1ccccc1 (barrier 36.2 kcal/mol, reaction energy -4.8 kcal/mol)
- methylborane → CBF.CCC=O (barrier 11.4 kcal/mol, reaction energy -35.4 kcal/mol)
- methanethiol → CCC(=O)SC.F (barrier 34.3 kcal/mol, reaction energy -3.7 kcal/mol)
- hydrazine → CCC(=O)NN.F (barrier 17.3 kcal/mol, reaction energy -11.2 kcal/mol)
- hydrogen cyanide → C/C=C(\F)OC=N (barrier 45.6 kcal/mol, reaction energy 18.0 kcal/mol)
- hydroxylamine → CCC(=O)[NH2+][O-].F (barrier 15.8 kcal/mol, reaction energy 26.4 kcal/mol)
- cyclopentadiene → CC[C@]1(F)O[C@@H]2C=C[C@H]1C2 (barrier 27.9 kcal/mol, reaction energy -0.2 kcal/mol)
- vinyl alcohol → CCC(O)(F)CC=O (barrier 21.4 kcal/mol, reaction energy -14.8 kcal/mol)
- 2-methoxybutadiene → CCC1(F)CC=C(OC)CO1 (barrier 38.6 kcal/mol, reaction energy -14.3 kcal/mol)
- formic acid → CCC(O)(F)OC=O (barrier 13.6 kcal/mol, reaction energy -3.1 kcal/mol)